Computed activation energies (electronic energies, gas phase; relative to separate molecules; closed-shell steps only)

C/C=C\CS/C(CC)=N\C
→ C=CC(C)N(C)C(=S)CC: Ea = 155 ± 3 kJ/mol  ([3,3] sigmatropic shift)
→ C/C=C1/SCC(CC)N1C: Ea = 215 ± 3 kJ/mol
→ C=CC=C.CC/C(S)=N/C: Ea = 218 ± 3 kJ/mol  (loss of butadiene)
→ C=C=CC.CCC(=S)NC: Ea = 271 ± 3 kJ/mol
→ C/C=C\CS/C(=C/C)NC: Ea = 281 ± 3 kJ/mol  ([1,3] hydrogen shift)
→ C/C=C\C=S.CC/C=N/C: Ea = 309 ± 3 kJ/mol
O=C1OC1C=S
→ O=C([O-])C1C=[S+]1: Ea = 103 ± 2 kJ/mol
→ O=c1occs1: Ea = 120 ± 2 kJ/mol  ([1,3] shift of a group)
→ O=CC=S.[C-]#[O+]: Ea = 129 ± 2 kJ/mol  (retro-[2+1] cycloaddition)
→ O=c1ccso1: Ea = 140 ± 9 kJ/mol  ([3,3] sigmatropic shift)
N=CC=C=CO.NCC(=O)NO
→ N=C=C/C(=C\O)C(O)(CN)NO: Ea = 196 ± 9 kJ/mol  (addition)
CC1CC(=S)N1N=S
→ CC1CC(SN=S)=N1: Ea = 171 ± 9 kJ/mol  ([1,3] shift of a group)
→ C=CCC(=S)/N=N/S: Ea = 193 ± 3 kJ/mol
→ CC(C=C=S)/N=N\S: Ea = 204 ± 9 kJ/mol
→ C=CC/C(S)=N/N=S: Ea = 216 ± 9 kJ/mol
→ C=CC.S=C=NN=S: Ea = 234 ± 9 kJ/mol  (retro-[2+2] cycloaddition)
→ CC1C=C([S-])/[N+]1=N\S: Ea = 272 ± 3 kJ/mol  ([1,5] hydrogen shift)